Computed barriers and reaction energies (gas phase, no zero-point energy; relative to separate molecules; products apart, ions in contact; closed-shell steps only)

CP[N:1]1C(C)CC[CH2:3][O:2]1 → CP[NH:1]C(C)CC[CH:3]=[O:2] (rearrangement): broken N1-O2, C3-H4; formed N1-H4; ΔE = -30.9 ± 0.6 kcal/mol, barrier 49.4 ± 2.1 kcal/mol

CC1CCC[O:3][N:2]1[PH:1]C → CC(CCC[OH:3])/[N:2]=[P:1]\C (rearrangement): broken P1-H4, N2-O3; formed O3-H4; ΔE = -22.1 ± 0.6 kcal/mol, barrier 52.1 ± 0.6 kcal/mol

C[PH:1][N:2]1[O:3]CCC[CH:4]1C → C[PH:1]1=[NH+:2][C-:4](C)CCC[O:3]1 (rearrangement): broken N2-O3, C4-H5; formed P1-O3, N2-H5; ΔE = 9.3 ± 0.6 kcal/mol, barrier 76.8 ± 0.6 kcal/mol

CP[N:1]1OCC[CH2:2]C1C → CP[NH+:1]1OCC[CH-:2]C1C (hydrogen shift): broken C2-H3; formed N1-H3; ΔE = 76.8 ± 0.6 kcal/mol, barrier 78.8 ± 0.6 kcal/mol

C1=C/C(=N\[CH2:2][F:1])[SiH2]C1 → C1=C[C-]([N+]#[CH:2])[SiH2]C1.[FH:1] (loss of hydrogen fluoride): broken F1-C2, C2-H3; formed F1-H3; ΔE = 45.2 ± 0.6 kcal/mol, barrier 49.2 ± 0.6 kcal/mol

C1=C/[C:3](=N\[CH2:2][F:1])[SiH2]C1 → C1=C[C:3](N=[CH2:2])([F:1])[SiH2]C1 ([1,3] shift of a group): broken F1-C2; formed F1-C3; ΔE = 4.0 ± 0.6 kcal/mol, barrier 58.9 ± 0.6 kcal/mol

C1=C/[C:3](=N\[CH2:2][F:1])[SiH2:4]C1 → C(=C/[C:3]N=[CH2:2])/C[SiH2:4][F:1] (rearrangement): broken F1-C2, C3-Si4; formed F1-Si4; ΔE = -1.2 ± 0.6 kcal/mol, barrier 58.9 ± 0.6 kcal/mol

FC/N=C1\[CH:1]=[CH:2]C[SiH2:3]1 → FC/N=C1\[C@H:1]2[CH2:2]C[Si@@H:3]12 (rearrangement): broken Si3-H4; formed C1-Si3, C2-H4; ΔE = 38.2 ± 0.6 kcal/mol, barrier 72.1 ± 2.1 kcal/mol

F[CH2:1]/N=C1\C=[CH:2]C[SiH2]1 → F/[CH:1]=N/C1=C[CH2:2]C[SiH2]1 ([1,5] hydrogen shift): broken C1-H3; formed C2-H3; ΔE = -4.8 ± 0.6 kcal/mol, barrier 78.7 ± 0.6 kcal/mol

CC(Cl)[N+:1](=O)[O-:2].[BrH:3] → CC(Cl)[N+:1]([O-])([OH:2])[Br:3] (addition): broken Br3-H4; formed N1-Br3, O2-H4; ΔE = 20.1 ± 0.5 kcal/mol, barrier 29.4 ± 0.5 kcal/mol

C[CH:1](Cl)[N+:2](=O)[O-:3].[BrH:4] → C[CH:1](Cl)[Br:4].O=[N:2][OH:3] (exchange): broken C1-N2, Br4-H5; formed C1-Br4, O3-H5; ΔE = -3.4 ± 0.5 kcal/mol, barrier 42.8 ± 0.5 kcal/mol

CC(C)C[CH2:1][Cl:2].[SiH4:3] → CC(C)C[CH3:1].[Cl:2][SiH3:3] (exchange): broken C1-Cl2, Si3-H4; formed C1-H4, Cl2-Si3; ΔE = -35.2 ± 0.5 kcal/mol, barrier 67.8 ± 0.5 kcal/mol

CC(C)[CH2:1]CCl.[SiH4:2] → CC(C)[CH:1](CCl)[SiH3:2].[H:3][H:4] (exchange): broken C1-H3, Si2-H4; formed C1-Si2, H3-H4; ΔE = 8.4 ± 0.5 kcal/mol, barrier 81.4 ± 0.5 kcal/mol

C[CH:1](C)CCCl.[SiH4:2] → C[C:1](C)(CCCl)[SiH3:2].[H:3][H:4] (exchange): broken C1-H3, Si2-H4; formed C1-Si2, H3-H4; ΔE = 9.4 ± 0.5 kcal/mol, barrier 84.5 ± 0.5 kcal/mol

O[CH2:1]CCl.[O+](=[O:2])[O-:3] → O[CH:1](CCl)[O:2]O[OH:3] (addition): broken C1-H4; formed C1-O2, H4-O3; ΔE = -51.0 ± 0.5 kcal/mol, barrier 21.7 ± 2.1 kcal/mol

OC[CH2:1]Cl.[O+](=[O:2])[O-:3] → OC[CH:1](Cl)[O:2]O[OH:3] (addition): broken C1-H4; formed C1-O2, H4-O3; ΔE = -45.5 ± 0.5 kcal/mol, barrier 27.1 ± 2.1 kcal/mol

CC#C[CH:2](CCOC)C(C)=[CH2:1] → CC#C[C:2](CCOC)=C(C)[CH3:1] ([1,3] hydrogen shift): broken C2-H3; formed C1-H3; ΔE = -5.5 ± 0.4 kcal/mol, barrier 83.5 ± 0.4 kcal/mol

FC(F)(F)OC[C@H](Cl)[C@H:1]1[CH2:2][O:3]1 → FC(F)(F)OCC(Cl)[C:1]([CH3:2])=[O:3] (rearrangement): broken C1-H4, C2-O3; formed C2-H4; ΔE = -26.3 ± 0.8 kcal/mol, barrier 62.1 ± 2.2 kcal/mol

FC(F)(F)OC[C@@H:1](Cl)[C@@H:2]1C[O:3]1 → FC(F)(F)OC/[C:1](Cl)=[CH:2]/C[OH:3] (rearrangement): broken C1-H4, C2-O3; formed O3-H4; ΔE = -9.9 ± 0.8 kcal/mol, barrier 66.3 ± 0.8 kcal/mol

FC(F)(F)[O:3][CH2:1][C@@H:2](Cl)[C@@H]1CO1 → Cl[C:2](C1CO1)=[CH2:1].FC(F)(F)[OH:3] (fragmentation): broken C1-O3, C2-H4; formed O3-H4; ΔE = 13.3 ± 0.8 kcal/mol, barrier 69.8 ± 0.8 kcal/mol

FC(F)(F)OC[C@@H:1]([Cl:2])[C@@H:3]1CO1 → FC(F)(F)OC/[CH:1]=[C:3]1/CO1.[ClH:2] (loss of hydrogen chloride): broken C1-Cl2, C3-H4; formed Cl2-H4; ΔE = 24.7 ± 0.8 kcal/mol, barrier 75.2 ± 0.8 kcal/mol

C(C1=[CH:2]CPC1)=[CH2:1] → C1=C2CPC[CH:2]2[CH2:1]1 (ring closure (ring of 4)): formed C1-C2; ΔE = 19.0 ± 0.5 kcal/mol, barrier 47.3 ± 0.5 kcal/mol

C(C1=[CH:2]C[PH:3]C1)=[CH2:1] → C(=C1\C[P:3]2C[CH:2]12)/[CH3:1] (rearrangement): broken P3-H4; formed C1-H4, C2-P3; ΔE = 14.3 ± 0.5 kcal/mol, barrier 69.8 ± 0.5 kcal/mol

C(C1=[CH:2]C[PH:3]C1)=[CH2:1] → C(=C1/C[P:3]2C[CH:2]12)/[CH3:1] (rearrangement): broken P3-H4; formed C1-H4, C2-P3; ΔE = 14.0 ± 0.5 kcal/mol, barrier 73.1 ± 0.5 kcal/mol

C1=C(C=[CH2:1])CP[CH2:2]1 → C1=[CH:2]PC/C1=C/[CH3:1] ([1,5] hydrogen shift): broken C2-H3; formed C1-H3; ΔE = 0.5 ± 0.5 kcal/mol, barrier 79.0 ± 0.5 kcal/mol

ClCCc1c[cH:1][cH:2]s1.[BrH:3] → ClCCC1=C[CH:1]([Br:3])[CH2:2]S1 (addition): broken Br3-H4; formed C1-Br3, C2-H4; ΔE = -2.3 ± 0.7 kcal/mol, barrier 26.3 ± 0.7 kcal/mol

ClCC[c:1]1scc[cH:2]1.[BrH:3] → ClCC[C@H:1]1SC=C[C@@H:2]1[Br:3] (addition): broken Br3-H4; formed C1-H4, C2-Br3; ΔE = 0.4 ± 0.6 kcal/mol, barrier 30.1 ± 0.7 kcal/mol

ClCC[c:1]1cc[cH:2]s1.[BrH:3] → ClCC[C@@H:1]1C=C[C@@H:2]([Br:3])S1 (addition): broken Br3-H4; formed C1-H4, C2-Br3; ΔE = 1.3 ± 0.6 kcal/mol, barrier 31.3 ± 0.7 kcal/mol

ClCCc1[cH:1]cc[s:2]1.[BrH:3] → ClCC[C-]1[CH2:1]C=C[S+:2]1[Br:3] (addition): broken Br3-H4; formed C1-H4, S2-Br3; ΔE = 22.6 ± 0.6 kcal/mol, barrier 31.6 ± 0.7 kcal/mol

ClCCc1c[cH:1][cH:2]s1.[BrH:3] → ClCCC1=C[CH2:1][CH:2]([Br:3])S1 (addition): broken Br3-H4; formed C1-H4, C2-Br3; ΔE = -0.5 ± 0.7 kcal/mol, barrier 34.2 ± 0.7 kcal/mol

C=NC[C@@:1]1(C)[CH2:2][C@@H:3]1C → C=NC[CH:1](C)[C:3](C)=[CH2:2] (rearrangement): broken C1-C2, C3-H4; formed C1-H4; ΔE = -6.1 ± 0.6 kcal/mol, barrier 70.2 ± 0.6 kcal/mol

C=NC[C@@:1]1(C)C[C@@H:2]1[CH3:3] → C=NC[CH:1](C)C[CH:2]=[CH2:3] (rearrangement): broken C1-C2, C3-H4; formed C1-H4; ΔE = -4.1 ± 0.6 kcal/mol, barrier 76.6 ± 2.1 kcal/mol

CC1C([PH2:2])=[CH:1]1.CN1C(Cl)[C:4]1=[CH2:3] → C[C@@H]1C(=[PH:2])[C@@H:1]1[C@:4]1([CH3:3])[C@@H](Cl)N1C (addition): broken P2-H5; formed C1-C4, H5-C3; ΔE = -49.7 ± 0.8 kcal/mol, barrier 23.7 ± 0.8 kcal/mol

CO[CH:4]=[CH2:3].ClCC[c:1]1cc[cH:2]s1 → CO[C@@H:4]1[C@@H:2]2C=C[C@@:1](CCCl)(S2)[CH2:3]1 ([4+2] cycloaddition): formed C1-C3, C2-C4; ΔE = -2.1 ± 0.8 kcal/mol, barrier 36.4 ± 0.8 kcal/mol

CO[CH:4]=[CH2:3].ClCC[c:1]1cc[cH:2]s1 → CO[C@H:4]1[C@@H:2]2C=C[C@@:1](CCCl)(S2)[CH2:3]1 ([4+2] cycloaddition): formed C1-C3, C2-C4; ΔE = -3.5 ± 0.8 kcal/mol, barrier 36.9 ± 0.8 kcal/mol

CO[CH:4]=[CH2:3].ClCC[c:1]1cc[cH:2]s1 → CO[C@@H:4]1[C@@:1]2(CCCl)C=C[C@H:2](S2)[CH2:3]1 ([4+2] cycloaddition): formed C1-C4, C2-C3; ΔE = -2.9 ± 0.8 kcal/mol, barrier 38.7 ± 0.8 kcal/mol

CO[CH:4]=[CH2:3].ClC[CH2:1]c1scc[cH:2]1 → CO[CH2:4][CH2:3][CH:2]1C=CS/C1=[CH:1]/CCl (addition): broken C1-H5; formed C2-C3, H5-C4; ΔE = -2.5 ± 0.8 kcal/mol, barrier 51.2 ± 0.8 kcal/mol

C=C[O:2][CH3:3].ClCCc1cc[cH:1]s1 → C=C[O-:2].ClCCC1=[S+][CH:1]([CH3:3])C=C1 (substitution at carbon): broken O2-C3; formed C1-C3; ΔE = 40.6 ± 2.2 kcal/mol, barrier 68.2 ± 2.2 kcal/mol